Calculated reaction energies (gas phase, electronic energies; reactants and products apart; closed-shell steps only; machine-learned potential)

# CC[C@@H](C)[C@@H](O)NC

| product | reaction energy (kcal/mol) | kind |
|---|---|---|
| CCC(C)C=O.CN | 12.7 ± 0.6 | loss of methylamine |
| CCC(C)/C=N/C.O | 8.6 ± 0.6 | loss of water |
| CC/C(C)=C/NC.O | 12.9 ± 0.6 | loss of water |
| CCCC.CNC=O | -2.3 ± 0.6 |  |
| C/N=C/O.CCCC | 9.2 ± 0.6 |  |

* * *

# C/C=C(\N)C1=C=NC(C)O1

| product | reaction energy (kcal/mol) | kind |
|---|---|---|
| C/C=[O+]\[C-](C#N)/C(N)=C/C | -6.6 ± 2.1 | ring opening |

* * *

# C#CC(C)Br.OC1=C(S)CN1

| product | reaction energy (kcal/mol) | kind |
|---|---|---|
| C[C@@H](Br)/C=C/[C@]1(O)NCC1=S | -43.8 ± 0.8 | addition |
| C=C([C@@H](C)Br)[C@]1(O)NCC1=S | -42.9 ± 0.8 | addition |
| C[C@@H](Br)/C=C/[C@@]1(S)CN=C1O | -52.2 ± 0.8 | addition |
| C=C([C@@H](C)Br)[C@@]1(S)CN=C1O | -49.6 ± 0.8 | addition |
| C=C(OC1=C(S)CN1)C(C)Br | -29.4 ± 0.8 | addition |

* * *

# C1CNOC1.CN1NC=C1N=O

| product | reaction energy (kcal/mol) | kind |
|---|---|---|
| CN1NC/C1=N\OC1CCNO1 | -43.0 ± 0.8 | addition |

* * *

# CN1OC(F)OB1CN

| product | reaction energy (kcal/mol) | kind |
|---|---|---|
| CN(B=O)CN.O=CF | -17.0 ± 0.6 |  |
| C=NB(CN)OC(O)F | -18.1 ± 0.7 |  |
| C=[NH+][B-](=O)CN.O=CF | 4.0 ± 0.6 |  |
| CN1OC(F)=[O+][BH-]1CN | 40.2 ± 0.6 | hydrogen shift |

* * *

# C#COC=S.O=C1[C@@H]2C[C@]12Cl

| product | reaction energy (kcal/mol) | kind |
|---|---|---|
| C#CO[C@@H]1OC2=C(Cl)C[C@H]2S1 | -32.9 ± 0.8 |  |